Loss of water, calculated barrier (electronic energies, gas phase; closed-shell steps only)

barrier in kcal/mol
O=C(O)/C=C\O>>O.O=C=CC=O  32.4 ± 0.2
C[C@H]1C[C@](O)(C#CBr)N1>>CC1C=C(C#CBr)N1.O  62.0 ± 0.6
C[C@H](C(N)=O)[C@H](N)O>>C/C(=C\N)C(N)=O.O  62.8 ± 0.6
C=CC#CC(N)(O)OC>>C=C=C=C=C(N)OC.O  65.7 ± 0.6
CP(C)CS(=O)(=O)O>>CP(C)C=S(=O)=O.O  67.2 ± 0.6
C=C(C)CS(=O)(=O)O>>C=C(C)C=S(=O)=O.O  68.4 ± 0.6
CC1=CC(O)(F)OC1>>Cc1coc(F)c1.O  69.7 ± 0.6
CC(C)CS(=O)(=O)O>>CC(C)C=S(=O)=O.O  70.0 ± 0.6
CC1(O)C=C(Cl)C1>>C=C1C=C(Cl)C1.O  72.0 ± 0.5
NCCS(=O)(=O)O>>NCC=S(=O)=O.O  72.0 ± 0.5
CC/C=C(/C)C(C)(O)Cl>>C=C(Cl)/C(C)=C\CC.O  72.9 ± 0.6
C=CN1CNC[C@]1(C)[C@H](C)O>>C=CN1CNCC1(C)C=C.O  73.8 ± 0.8
O=S(=O)(O)CO>>O.O=S(=O)=CO  76.4 ± 0.4
CC(C)C(O)C(=O)S>>CC(C)=CC(=O)S.O  76.5 ± 0.6
C/C=C/SC/C=N\C(O)CO>>C/C=C/SC/C=N\C=C/O.O  78.0 ± 0.8
C[C@H]1C(=O)[C@](F)(Br)CN=C1O>>CC1=C=NCC(F)(Br)C1=O.O  78.8 ± 0.8
CS/C=C\C(=O)O>>CSC=C=C=O.O  80.8 ± 0.5
O=C(O)/C=C/OC(F)(F)F>>O.O=C=C=COC(F)(F)F  82.4 ± 0.7
CN1CC(O)C1=N>>CN1C=CC1=N.O  83.0 ± 0.5
NC/C=C/C(=O)O>>NCC=C=C=O.O  83.3 ± 0.5
O=C(O)/C=C/C1CCC1>>O.O=C=C=CC1CCC1  84.1 ± 0.4
C=C(O)[C@](C)(F)[C@@H](C)CO>>C#C[C@](C)(F)[C@@H](C)CO.O  84.8 ± 0.7
O=C(O)/C=C/C(F)(F)F>>O.O=C=C=CC(F)(F)F  85.6 ± 0.6
O=C(O)/C=C\O>>O.O=C=C=CO  88.8 ± 0.2
OCC1=NCC1>>C=C1CC=N1.O  92.4 ± 0.4